Easiest reactions found, calculated (electronic energies, gas phase; products apart; closed-shell steps only)

product, barrier, reaction energy (kcal/mol)

From C[C@]1(N)C[C@@H]1[C@H](N)F
C[C@]1(N)C[C@@H]1C=N.F	45.4 ± 0.6	14.3 ± 0.6  (loss of hydrogen fluoride)

From O=[N+]([O-])OCc1ccc(Cl)cc1
O=Cc1ccc(Cl)cc1.O=NO	42.5 ± 0.9	-21.9 ± 0.8
C=C1C=CC(Cl)=CC1O[N+](=O)[O-]	49.4 ± 0.8	30.1 ± 0.8  ([3,3] sigmatropic shift)
C=O.O=[N+]([O-])c1ccc(Cl)cc1	69.3 ± 2.2	-5.0 ± 0.8  (loss of formaldehyde)

From SC1CCNO1
ONCCC=S	39.6 ± 0.4	11.5 ± 0.4
C1=CONC1.S	57.1 ± 0.4	22.8 ± 0.4  (loss of hydrogen sulfide)
O=NCC[CH-][SH2+]	80.5 ± 0.5	77.7 ± 0.4

From CC(C#N)P(C)C
C=PC.CC=C=N	60.6 ± 0.5	58.7 ± 0.5
CC=C=NP(C)C	76.9 ± 0.5	21.2 ± 0.5  ([1,3] shift of a group)
CC(=C=N)P(C)C	90.7 ± 0.5	24.7 ± 0.5
CP(C)C1CC1=N	114.6 ± 0.5	39.1 ± 0.5

From N/C=C1\CCSN1
N=C1CCSC1N	39.8 ± 2.1	-16.8 ± 0.5  ([1,3] shift of a group)
N=C(CN)CC=S	50.4 ± 0.5	1.5 ± 0.5
N=CC1=CCSN1.[H][H]	73.7 ± 0.5	30.2 ± 0.5  (loss of hydrogen)

From C=C1OCC1OCCl
CC1=CCO1.O=CCl	51.0 ± 0.6	4.4 ± 0.6
O=C1CCC1OCCl	51.7 ± 2.1	-18.6 ± 0.6  ([1,3] shift of a group)
C=C=O.C=COCCl	67.0 ± 0.6	5.2 ± 0.6  (retro-[2+2] cycloaddition)
C=C1C=CO1.OCCl	77.8 ± 0.6	23.2 ± 0.6
C#CC(CO)OCCl	90.2 ± 0.6	6.5 ± 0.6
C=C=C(CO)OCCl	94.3 ± 0.6	8.3 ± 0.6